Calculated reactions, lowest barriers found (electronic energies, gas phase; relative to separate molecules; from a machine-learned potential, ±0.9 kcal/mol)

{
  "reactant": "C=C=C(N)OC.NC(O)CCBr",
  "reactions_kcal_mol": [
    {
      "product": "CO/C(N)=C(\\C)OC(N)CCBr",
      "barrier": 48.0,
      "reaction_energy": -33.7,
      "type": "addition"
    }
  ]
}